Easiest reactions found, calculated (gas phase, electronic energies; reactants and products apart; closed-shell steps only; machine-learned potential)

C[C@@H]1NC(=O)[C@]1(S)Br
→ C[C@@H]1[NH+]=C(O)[C@]1([S-])Br: ΔE 114 ± 2 kJ/mol; Ea = 131 ± 2 kJ/mol
→ C[C@@H]1[NH2+]C(=O)[C@]1([S-])Br: ΔE 130 ± 2 kJ/mol; Ea = 167 ± 2 kJ/mol
→ Br.CC1NC(=O)C1=S: ΔE 76 ± 3 kJ/mol; Ea = 193 ± 2 kJ/mol
→ C/C=C(/S)Br.N=C=O: ΔE 42 ± 2 kJ/mol; Ea = 211 ± 3 kJ/mol
→ C[C@@H]1N=C(O)[C@]1(S)Br: ΔE 63 ± 2 kJ/mol; Ea = 276 ± 2 kJ/mol


CC[C@@H]1C[C@H](S)[C@@H]1C(C)=O
→ CCC(/C=C(/C)O)CC=S: ΔE 30 ± 3 kJ/mol; Ea = 135 ± 3 kJ/mol
→ CC[C@@H]1C[C@@H]2S[C@@](C)(O)[C@H]12: ΔE 55 ± 3 kJ/mol; Ea = 194 ± 3 kJ/mol
→ CCC(CC=S)CC(C)=O: ΔE -14 ± 3 kJ/mol; Ea = 285 ± 3 kJ/mol
→ CC[C@H](C)[C@H](C=S)C(C)=O: ΔE -6 ± 3 kJ/mol; Ea = 285 ± 3 kJ/mol
→ C.CC[C@@H]1C[C@H](S)C1=C=O: ΔE 121 ± 3 kJ/mol; Ea = 388 ± 3 kJ/mol


CN=[N+]=[N-].O=[N+]([O-])/C=C\C1CO1
→ CN1N=N[C@@H]([N+](=O)[O-])[C@H]1[C@H]1CO1: ΔE -106 ± 4 kJ/mol; Ea = 71 ± 4 kJ/mol


CC[C@@]1(Cl)OC[C@@H]1F
→ C=O.CC/C(Cl)=C/F: ΔE 73 ± 2 kJ/mol; Ea = 274 ± 9 kJ/mol
→ CCC(=O)C(F)CCl: ΔE -81 ± 2 kJ/mol; Ea = 281 ± 2 kJ/mol
→ CCC1(Cl)C=CO1.F: ΔE 80 ± 2 kJ/mol; Ea = 322 ± 2 kJ/mol


CC[C@@H]1[C@H](C)CC[C@@]1(C)O
→ C=C1CC[C@@H](C)[C@H]1CC.O: ΔE 55 ± 2 kJ/mol; Ea = 317 ± 2 kJ/mol
→ CC[C@@H](C)[C@@H](CC)C(C)=O: ΔE 8 ± 2 kJ/mol; Ea = 352 ± 2 kJ/mol
→ CCCC(C)CCC(C)=O: ΔE 8 ± 2 kJ/mol; Ea = 353 ± 2 kJ/mol
→ C.CC[C@H]1C(=O)CC[C@H]1C: ΔE 17 ± 2 kJ/mol; Ea = 378 ± 2 kJ/mol
→ C=C[C@@H](CC)[C@](C)(O)CC: ΔE 75 ± 2 kJ/mol; Ea = 467 ± 2 kJ/mol
→ C=C(O)[C@H](CC)[C@H](C)CC: ΔE 57 ± 2 kJ/mol; Ea = 471 ± 2 kJ/mol


C=CC1C(=C)C1(C)C
→ C=C(C)C(=C)/C=C/C: ΔE -86 ± 1 kJ/mol; Ea = 191 ± 1 kJ/mol
→ C#CC(C)(C)/C=C\C: ΔE -4 ± 1 kJ/mol; Ea = 194 ± 2 kJ/mol
→ C=CC(C=C)=C(C)C: ΔE -76 ± 1 kJ/mol; Ea = 298 ± 2 kJ/mol


C/C(C(=O)F)=[N+](\C)S[O-].ClC1CCCO1
→ C/C(=C(/O)F)N(C)SOC1(Cl)CCCO1: ΔE -41 ± 4 kJ/mol; Ea = 227 ± 10 kJ/mol


C=C[C@@H](C)[C@H](P)C=O
→ C/C=C\CO/C=C/P: ΔE 53 ± 2 kJ/mol; Ea = 203 ± 2 kJ/mol
→ C[C@@H]1CCP[C@@H]1C=O: ΔE -101 ± 2 kJ/mol; Ea = 238 ± 2 kJ/mol
→ CC1CCOC=C1P: ΔE -47 ± 2 kJ/mol; Ea = 253 ± 2 kJ/mol
→ C[C@@H]1OC=C(P)[C@@H]1C: ΔE -44 ± 2 kJ/mol; Ea = 253 ± 2 kJ/mol
→ C=CC(C)C=P.C=O: ΔE 118 ± 2 kJ/mol; Ea = 270 ± 2 kJ/mol
→ C=C/C(C)=C/P.C=O: ΔE 97 ± 2 kJ/mol; Ea = 274 ± 2 kJ/mol
→ C=CC(C)/C(P)=C/O: ΔE 10 ± 2 kJ/mol; Ea = 274 ± 2 kJ/mol
→ C[C@@H]1[C@@H](C)P[C@@H]1C=O: ΔE -45 ± 2 kJ/mol; Ea = 307 ± 3 kJ/mol